Lowest calculated barriers found (gas phase, electronic energies; relative to the pair in contact; products in contact)

{"reactant": "CC=O.[CH2-]C#N", "reactions_kcal_mol": [{"product": "C=C[O-].CC#N", "barrier": 8.7, "reaction_energy": -11.4, "error": 0.4, "type": "hydrogen transfer between molecules"}, {"product": "CC#N.C[C-]=O", "barrier": 22.5, "reaction_energy": 15.7, "error": 0.4, "type": "hydrogen transfer between molecules"}, {"product": "C=C1[N-]C(C)O1", "barrier": 35.3, "reaction_energy": 15.7, "error": 0.4, "type": "[2+2] cycloaddition"}, {"product": "C#C[N-]C(C)O", "barrier": 41.0, "reaction_energy": 21.4, "error": 0.4, "type": "addition"}, {"product": "CCC#N.[CH-]=O", "barrier": 88.2, "reaction_energy": 27.7, "error": 2.0, "type": "substitution at carbon"}]}